Addition: 6 computed examples (gas phase, no zero-point energy; relative to separate molecules; from a machine-learned potential)

reaction energy, barrier in kJ/mol
- C=CN(C)C.N=CC(=O)O → CC(OC(=O)C=N)N(C)C: -62 ± 3, 45 ± 3
- C=C(Cl)C(O)Br.C=CC(=C)S → C=CC(=S)C[C@](C)(Cl)[C@@H](O)Br: -119 ± 3, 108 ± 3
- C=CO.C=N → C=COCN: -79 ± 1, 140 ± 2
- C=CO.N=CCF → C=COC(N)CF: -70 ± 2, 162 ± 2
- Br.N=CCc1ccccc1 → N=CCC1=CC(Br)CC=C1: +48 ± 3, 168 ± 3
- N=CC1CO1.[SiH4] → [SiH3]NCC1CO1: -157 ± 2, 200 ± 2